Isomers, calculated energies in kcal/mol (gas phase, no zero-point energy; best shapes found; ±0.5 kcal/mol)

| isomer | energy |
|---|---|
| COC(=O)CC(=O)C#N | 0 |
| C=C(OC)OC(=O)C#N | 22 |
| COC(=O)CN=C=C=O | 47 |

---

| isomer | energy |
|---|---|
| C/C(=C/F)O[SiH3] | 0 |
| O/C(=C\F)C[SiH3] | 20 |
| O[C@H]1C[SiH2][C@@H]1F | 21 |
| C=C(O)C(F)[SiH3] | 25 |

---

| isomer | energy |
|---|---|
| CS(=O)C/C(O)=C/c1ccccc1 | 0 |
| CS(=O)CC(=O)/C=C1/C=CC=CC1 | 24 |
| CS(=O)CC(=O)C1C2C=CC=CC21 | 31 |

---

| isomer | energy |
|---|---|
| CCC(C)C(F)=P | 0 |
| CC/C(C)=C(/F)P | 0 |
| CC[C@]1(C)P[C@H]1F | 1 |
| CC1(C(F)P)CC1 | 9 |

---

| isomer | energy |
|---|---|
| NC(=O)C(=O)SSNO | 0 |
| NC(=O)C1(O)ONSS1 | 3 |
| N=C(O)C(=O)SSNO | 14 |

---

| isomer | energy |
|---|---|
| CCCC(C)=O | 0 |
| C=C(O)CCC | 11 |
| CC[C@H]1C[C@H]1O | 26 |

---

| isomer | energy |
|---|---|
| CCCC(C)OC=O | 0 |
| C[C@H]1C[C@H](C)OCO1 | 14 |
| CC[C@H]1OCO[C@H]1C | 17 |
| C=CCC(C)OCO | 28 |
| C/C=C\C(C)OCO | 28 |

---

| isomer | energy |
|---|---|
| C/C=C1\CON=C1C | 0 |
| C=C1CCN(O)C1=C | 14 |
| C=C(CC)C(=C)N=O | 32 |
| CCC1=C(N=O)CC1 | 35 |
| C=C(N=O)C1(C)CC1 | 37 |

---

| isomer | energy |
|---|---|
| C=C(/C=C/C)/N=C/CBr | 0 |
| C/C=C/C1=NC(CBr)C1 | 1 |
| C=C(/C=C/C)/N=C\CBr | 2 |

---

| isomer | energy |
|---|---|
| CC(=O)COC(C)=O | 0 |
| CC1(O)CC(=O)CO1 | 7 |
| C=C(O)COC(C)=O | 9 |
| C=C(CO)OC(C)=O | 16 |
| CC1OCC(=O)CO1 | 22 |